[1,3] hydrogen shift, calculated (gas phase, electronic energies; closed-shell steps only; machine-learned potential)

(barrier, reaction energy; kcal/mol)
C#C[C@@H]1NC(=O)[C@H]1NC(C)=O>>C#C[C@@H]1NC(=O)[C@H]1/N=C(\C)O  47.9 ± 0.8  11.3 ± 0.8
CC(N)NC=O>>CC(N)/N=C/O  48.0 ± 0.5  12.1 ± 0.4
CC1CCCCC1=C=C(N)F>>CC1CCCC/C1=C/C(=N)F  53.9 ± 0.8  -23.4 ± 0.8
CCC(C=O)C(=N)C[SiH3]>>CC/C(C=O)=C(\N)C[SiH3]  57.4 ± 0.7  -5.7 ± 0.6
C=C(C)[C@@H]1C(=O)N[C@H]1C>>C=C(C)[C@@H]1C(O)=N[C@H]1C  62.8 ± 0.6  15.4 ± 0.6
CC(C)(C)C1CNC1=O>>CC(C)(C)C1CN=C1O  63.2 ± 0.6  16.1 ± 0.6
O=C1N[C@@H](c2ccc(Cl)cc2)[C@@H]1c1ccc(Cl)cc1>>OC1=N[C@@H](c2ccc(Cl)cc2)[C@@H]1c1ccc(Cl)cc1  63.5 ± 1.3  15.2 ± 1.3
O=C1N[C@@H](c2ccc(F)cc2)[C@@H]1F>>OC1=N[C@@H](c2ccc(F)cc2)[C@@H]1F  63.5 ± 0.9  14.2 ± 0.9
CC[C@@H]1C(=O)N[C@H]1C(F)(F)F>>CC[C@@H]1C(O)=N[C@H]1C(F)(F)F  63.9 ± 0.8  15.2 ± 0.8
O=C1NCC1c1ccncc1>>OC1=NCC1c1ccncc1  64.1 ± 0.8  15.7 ± 0.8
O=C1CC(C(F)(F)F)N1>>OC1=NC(C(F)(F)F)C1  64.2 ± 0.7  15.0 ± 0.6
COCC1CC(=O)N1>>COCC1CC(O)=N1  64.4 ± 0.6  16.0 ± 0.6
O=C1N[C@@H](c2ccccc2)[C@H]1C(F)F>>OC1=N[C@@H](c2ccccc2)[C@H]1C(F)F  64.5 ± 1.0  14.8 ± 1.0
COC(=O)C1CC(=O)N1>>COC(=O)C1CC(O)=N1  65.0 ± 0.6  15.8 ± 0.6
O=C1N[C@@H](O)[C@@H]1OC(F)(F)F>>OC1=N[C@@H](O)[C@@H]1OC(F)(F)F  65.5 ± 0.8  14.7 ± 0.8
CC(=O)N[C@@H]1NC(=O)[C@H]1S(C)(=O)=O>>CC(=O)N[C@@H]1N=C(O)[C@H]1S(C)(=O)=O  65.6 ± 0.9  15.0 ± 0.9
NC(=O)[C@@H]1C(=O)N[C@H]1c1ccco1>>NC(=O)[C@@H]1C(O)=N[C@H]1c1ccco1  65.9 ± 0.9  18.6 ± 0.9
COC(=O)[C@@H]1NC(=O)[C@H]1C=O>>COC(=O)[C@@H]1N=C(O)[C@H]1C=O  66.3 ± 0.8  17.2 ± 0.8
CC(=O)C[C@@H]1C(=O)N[C@H]1CO>>CC(=O)C[C@@H]1C(O)=N[C@H]1CO  67.6 ± 0.8  17.5 ± 0.8
NC[C@@H]1O[C@H]1C(=O)Cl>>NCC1O/C1=C(/O)Cl  79.6 ± 0.6  29.7 ± 0.6
O=C1COC(F)(CO)C1=O>>O=C1C(O)=COC1(F)CO  81.9 ± 0.7  -3.4 ± 0.7
CC(=O)C1CC(=O)N1>>CC(=O)C1C=C(O)N1  85.8 ± 0.6  29.6 ± 0.6
C[Si](C)(C)C1CC(=O)N1>>C[Si](C)(C)C1C=C(O)N1  85.9 ± 0.6  30.8 ± 0.6
COC[C@@H]1NC(=O)[C@@H]1CC(=O)O>>COCC1NC(O)=C1CC(=O)O  89.1 ± 0.8  26.1 ± 0.8
O=C1CC(OC(F)(F)F)N1>>OC1=CC(OC(F)(F)F)N1  90.8 ± 0.7  32.5 ± 0.7